Calculated reaction energies (electronic energies, gas phase; relative to separate molecules; products apart, ions in contact; closed-shell steps only)

Start: C=NN(C#N)C=O
* C#N.N=C=NC=O, reaction energy -8.0 ± 0.5 kcal/mol  (loss of hydrogen cyanide)
* C=[N+](C=O)N=C=[N-], reaction energy +17.7 ± 0.5 kcal/mol  ([1,2] shift of a group)
* O=Cn1[c-][nH+]cn1, reaction energy -8.4 ± 0.5 kcal/mol
* [C-]#[N+]C/N=N/C=O, reaction energy +27.0 ± 0.5 kcal/mol  ([2,3] sigmatropic shift)
* C=NC1=NN1C=O, reaction energy +40.2 ± 0.5 kcal/mol

---

Start: C=CCNCS.S=C1COC1=S
* SCNCC1CSC2=C(OC2)S1, reaction energy -21.9 ± 0.8 kcal/mol  ([4+2] cycloaddition)
* S=C1OCC1(S)C/C=C\NCS, reaction energy -32.8 ± 0.8 kcal/mol  (addition)
* C=CCN(CS)SC1COC1=S, reaction energy -16.9 ± 0.8 kcal/mol  (addition)
* S=C1OC=C1SCCCNCS, reaction energy -7.0 ± 0.9 kcal/mol  (addition)

---

Start: C/C=C(\OC)C(C)(OC)OC
* C=O.CC/C(OC)=C(\C)OC, reaction energy +18.3 ± 0.5 kcal/mol  (loss of formaldehyde)

---

Start: SC(Cl)C#CBr
* Cl.S=CC#CBr, reaction energy +10.6 ± 0.4 kcal/mol  (loss of hydrogen chloride)
* S/C=C(/Cl)[C]Br, reaction energy +22.3 ± 0.4 kcal/mol  ([1,2] shift of a group)
* SC=C=C(Cl)Br, reaction energy -7.6 ± 0.5 kcal/mol  ([1,3] shift of a group)
* SC(Br)=C=CCl, reaction energy -8.1 ± 0.4 kcal/mol  ([1,3] shift of a group)

---

Start: CC(O)([OH2+])CC1CC1
* CC(=[OH+])CC1CC1.O, reaction energy -8.7 ± 0.3 kcal/mol  (loss of water)

---

Start: NC1COC(=O)N1
* N.O=C1N=CCO1, reaction energy +20.6 ± 0.5 kcal/mol  (loss of ammonia)
* N=CCOC(=N)O, reaction energy +27.9 ± 0.5 kcal/mol
* NC1COC(O)=N1, reaction energy +14.5 ± 0.5 kcal/mol  ([1,3] hydrogen shift)
* N/C=C/OC(N)=O, reaction energy +12.1 ± 0.5 kcal/mol
* N.O=c1[nH]cco1, reaction energy +14.4 ± 0.5 kcal/mol  (loss of ammonia)
* N=CCOC(N)=O, reaction energy +9.1 ± 0.5 kcal/mol
* NC(CO)N=C=O, reaction energy +14.1 ± 0.5 kcal/mol

---

Start: CC(O)([OH2+])COC(F)(F)F
* CC(=[OH+])COC(F)(F)F.O, reaction energy -5.7 ± 0.7 kcal/mol  (loss of water)
* CC(=[OH+])CO.OC(F)(F)F, reaction energy -1.7 ± 0.7 kcal/mol
* C/C([OH2+])=C/OC(F)(F)F.O, reaction energy +5.3 ± 0.7 kcal/mol  (loss of water)

---

Start: CN1NCC1(N)OCN
* CNNCC(=N)OCN, reaction energy -13.5 ± 0.6 kcal/mol
* C=NC(N)(CN)OCN, reaction energy -26.0 ± 0.6 kcal/mol

---

Start: C#CC(N)(CF)C(=S)CC
* C#C[C@]1(CF)N[C@]1(S)CC, reaction energy +10.5 ± 0.7 kcal/mol
* C#CC(N)(C=S)CF.C=C, reaction energy +31.2 ± 0.7 kcal/mol  (loss of ethylene)
* C=C=C(N)CF.CC=C=S, reaction energy +21.4 ± 0.7 kcal/mol
* C#CC([NH3+])([CH-]F)C(=S)CC, reaction energy +56.9 ± 0.8 kcal/mol  ([1,3] hydrogen shift)
* C/C=C1\SC=CC1(N)CF, reaction energy -37.9 ± 0.7 kcal/mol

---

Start: CCO[C@](O)(C(N)N)[C@H](C)N
* CC(N)C(=O)C(N)N.CCO, reaction energy +14.1 ± 0.8 kcal/mol  (loss of ethanol)
* CCO[C@](O)(C=N)[C@H](C)N.N, reaction energy +13.3 ± 0.8 kcal/mol  (loss of ammonia)

---

Start: CC1C=CC1=N.OCC=C(O)O
* C[C@H]1C(=N)C[C@H]1[C@@H](CO)C(=O)O, reaction energy -47.3 ± 0.8 kcal/mol  (addition)

---

Start: CC(C)OOO.O=C=C1C2=CC12
* C[C@H](C[C@@H]1C2=C(C=O)[C@@H]21)OOO, reaction energy -30.4 ± 0.6 kcal/mol  (addition)